Calculated barriers (electronic energies, gas phase; relative to separate molecules; closed-shell steps only; machine-learned potential)

**CC#C/C=C/CO**

| product | barrier (kcal/mol) | kind |
|---|---|---|
| C=CC(O)C#CC | 67.9 ± 0.3 | [1,3] shift of a group |
| CC#C[C@H]1C[C@@H]1O | 71.5 ± 2.0 |  |
| C=CC#CC.C=O | 73.1 ± 2.0 | loss of formaldehyde |
| CC#CCCC=O | 74.0 ± 0.3 |  |
| C=C=C=CCCO | 74.5 ± 0.3 | [1,5] hydrogen shift |
| CC=C=CC1CO1 | 80.4 ± 0.4 |  |
| C=C=CC#CC.O | 81.5 ± 0.3 | loss of water |
| CC=C=C/C=C\O | 82.0 ± 0.3 | [1,5] hydrogen shift |
| C=CC=C=C(C)O | 94.3 ± 0.3 | [1,5] shift of a group |

---

**F.NCC(=O)O**

| product | barrier (kcal/mol) | kind |
|---|---|---|
| NCC(O)(O)F | 31.4 ± 0.4 | addition |
| NCC(=O)F.O | 37.0 ± 0.4 |  |

---

**CC(C)CC(=O)O.CN**

| product | barrier (kcal/mol) | kind |
|---|---|---|
| CNC(O)(O)CC(C)C | 37.6 ± 0.6 | addition |
| C=N.CC(C)CC(O)O | 52.9 ± 0.6 |  |
| CC(C)C.CNC(=O)O | 76.7 ± 0.6 |  |
| CC(C)CC(N)=O.CO | 93.6 ± 0.6 |  |

---

**CC(=O)O.c1ccncc1**

| product | barrier (kcal/mol) | kind |
|---|---|---|
| CC(=O)OC1C=CC=CN1 | 15.7 ± 0.7 | addition |
| C=C(O)OC1C=CC=CN1 | 43.9 ± 0.7 | addition |
| C[C@]1(O)O[C@@H]2C=C[C@H]1C=N2 | 50.0 ± 0.8 | [4+2] cycloaddition |
| CC(=O)OC1C=CN=CC1 | 51.0 ± 0.8 | addition |
| CC(=O)OC1CC=CC=N1 | 52.2 ± 0.7 | addition |
| C[C@]1(O)O[C@@H]2C=C[C@H]1N=C2 | 54.2 ± 0.8 | [4+2] cycloaddition |
| CC(=O)OC1C=CC=NC1 | 56.5 ± 0.7 | addition |
| CC(=O)OC1C=NC=CC1 | 57.0 ± 0.7 | addition |
| C=C(O)OC1C=CN=CC1 | 67.6 ± 0.7 | addition |
| O=C(O)CC1C=CCC=N1 | 72.2 ± 0.8 | addition |

---

**CC(=O)C(C)S.O/C=C1/CCN1**

| product | barrier (kcal/mol) | kind |
|---|---|---|
| C[C@H](S)[C@](C)(O)[C@@H](O)C1=NCC1 | 25.7 ± 0.8 | addition |
| C/C(S)=C(/C)OC1(CO)CCN1 | 31.4 ± 0.9 | addition |

---

**C#[N+][O-].CC#CCC(=O)O**

| product | barrier (kcal/mol) | kind |
|---|---|---|
| Cc1cnoc1CC(=O)O | 15.1 ± 0.7 | [3+2] cycloaddition |

---

**N=C=CC(S)Br.OPC(F)N=S**

| product | barrier (kcal/mol) | kind |
|---|---|---|
| N#C/C=C/S.OPC(F)NSBr | -4.0 ± 2.2 |  |
| FC1NSOP1.N#CCC(S)Br | 4.5 ± 2.2 |  |
| N#C[C@H]([C@H](S)Br)N(S)[C@H](F)PO | 4.9 ± 2.2 | addition |

---

**O/C=C\CO**

| product | barrier (kcal/mol) | kind |
|---|---|---|
| C=CC=O.O | 31.4 ± 0.2 | loss of water |
| O=CCCO | 48.5 ± 0.2 |  |
| O=C/C=C/O.[H][H] | 57.7 ± 0.2 | loss of hydrogen |
| OCC1CO1 | 82.8 ± 0.2 |  |
| C=C=CO.O | 82.9 ± 0.2 | loss of water |
| O=C/C=C\O.[H][H] | 84.5 ± 0.2 | loss of hydrogen |

---

**CC(=N)C(C)C=N**

| product | barrier (kcal/mol) | kind |
|---|---|---|
| C/C=C/N.CC#N | 35.6 ± 0.5 |  |
| C#N.C/C=C(/C)N | 44.3 ± 0.5 | loss of hydrogen cyanide |
| C=C1N[C@H](N)[C@H]1C | 56.0 ± 0.5 |  |
| CC#N.CCC=N | 93.8 ± 0.6 |  |

---

**O=C(O)CC1CC1.P**

| product | barrier (kcal/mol) | kind |
|---|---|---|
| OC(CC1CC1)OP | 67.3 ± 0.6 | addition |
| O=CCC1CC1.OP | 73.4 ± 0.6 |  |
| O=C(CC1CC1)OP.[H][H] | 75.8 ± 0.6 |  |

---

**ClC1(Cl)CCOC1**

| product | barrier (kcal/mol) | kind |
|---|---|---|
| Cl.ClC1=CCOC1 | 58.4 ± 0.5 | loss of hydrogen chloride |
| Cl.ClC1=COCC1 | 61.7 ± 0.5 | loss of hydrogen chloride |
| Cl[C@H]1CCO[C@H]1Cl | 68.6 ± 0.5 |  |
| Cl[C@H]1COC[C@H]1Cl | 73.9 ± 0.5 |  |
| C=CC(Cl)(Cl)CO | 80.5 ± 0.5 |  |
| CCC(Cl)(Cl)C=O | 83.4 ± 2.1 |  |

---

**CN1C(=S)C1Cl.CNC1=C(F)C1**

| product | barrier (kcal/mol) | kind |
|---|---|---|
| CN(C1=C(F)C1)[C@]1(S)[C@H](Cl)N1C | 26.2 ± 0.9 | addition |
| CN(CCl)C(=S)N(C)C1=C(F)C1 | 37.2 ± 0.8 |  |